Easiest reactions found, calculated (gas phase, electronic energies; reactants and products apart; closed-shell steps only)

FC1C=C1S.N=C(S)NCN

| product | barrier (kcal/mol) | reaction energy (kcal/mol) | kind |
|---|---|---|---|
| NCNC(=S)N[C@@H]1[C@H](F)[C@H]1S | 22 ± 1 | -46 ± 1 | addition |

* * *

CC[C@@H]1P[C@@]2(CF)C[C@@]12Br

| product | barrier (kcal/mol) | reaction energy (kcal/mol) | kind |
|---|---|---|---|
| CC[C@@H](Br)[C@@]12C[C@]1(CF)P2 | 55 ± 1 | 9 ± 1 |  |
| CC[C@@H]1P=C(CF)[C@]1(C)Br | 63 ± 2 | -11 ± 1 |  |

* * *

C#CC1(CSC)CCOC1

| product | barrier (kcal/mol) | reaction energy (kcal/mol) | kind |
|---|---|---|---|
| C=C1[C@@H]2OCC[C@]12CSC | 83 ± 2 | 3 ± 1 |  |
| C#CC(C=C)(CO)CSC | 85 ± 1 | 9 ± 1 |  |
| C#CC(C=O)(CC)CSC | 90 ± 2 | -2 ± 1 |  |
| C#CC1(SC)CCOCC1 | 96 ± 1 | -6 ± 1 |  |
| C#C.CS/C=C1\CCOC1 | 102 ± 1 | 24 ± 1 | loss of acetylene |

* * *

C=C(C)/C(O)=C(/C=O)OC

| product | barrier (kcal/mol) | reaction energy (kcal/mol) | kind |
|---|---|---|---|
| C=C(C)C(=O)/C(=C\O)OC | 4 ± 1 | 0 ± 1 | [1,5] hydrogen shift |
| CC/C(C)=C(/O)C(=O)C=O | 54 ± 1 | -12 ± 1 | [1,5] shift of a group |

* * *

[BH3-]/[O+]=C\C=C\C#N

| product | barrier (kcal/mol) | reaction energy (kcal/mol) | kind |
|---|---|---|---|
| BO/C=C\CC#N | 13 ± 1 | -43 ± 1 | [1,5] hydrogen shift |
| B.N=C=CC=C=O | 109 ± 1 | 42 ± 1 |  |

* * *

C=COC(N=S)OC(=C)C

| product | barrier (kcal/mol) | reaction energy (kcal/mol) | kind |
|---|---|---|---|
| C=CO/C=N/SCC(C)=O | 8 ± 2 | -39 ± 2 | [3,3] sigmatropic shift |
| C=C(C)O/C=N/SCC=O | 12 ± 2 | -35 ± 2 | [3,3] sigmatropic shift |
| C=C(C)O/C=N/S.C=C=O | 33 ± 2 | -12 ± 2 | loss of ketene |
| C=C1CCCOC(N=S)O1 | 60 ± 2 | -14 ± 2 |  |

* * *

CNC(C)(N)B(C)N

| product | barrier (kcal/mol) | reaction energy (kcal/mol) | kind |
|---|---|---|---|
| CB(N)C(C)=N.CN | 52 ± 1 | 14 ± 1 | loss of methylamine |
| C/N=C(/C)B(C)N.N | 58 ± 1 | 9 ± 1 | loss of ammonia |
| CB=N.CNC(C)N | 87 ± 1 | 29 ± 1 |  |
| CBN.CNC(C)=N | 96 ± 2 | 10 ± 1 |  |

* * *

CNC1N=N1

| product | barrier (kcal/mol) | reaction energy (kcal/mol) | kind |
|---|---|---|---|
| N#N.[CH]NC | 15 ± 1 | -21 ± 1 | retro-[2+1] cycloaddition |

* * *

CC(=C=CO)NSCO

| product | barrier (kcal/mol) | reaction energy (kcal/mol) | kind |
|---|---|---|---|
| C=O.CC(/C=C\O)=[NH+]\[S-] | 37 ± 1 | -2 ± 1 | loss of formaldehyde |
| CC(=N)/C=C/O.OC=S | 37 ± 1 | -22 ± 1 |  |
| C/C(=C/C=O)NSCO | 44 ± 1 | -33 ± 1 | [1,3] hydrogen shift |
| CC(/C=C\O)=N\SCO | 44 ± 1 | -32 ± 1 | [1,3] hydrogen shift |
| C#C/C(C)=N/SCO.O | 50 ± 1 | 7 ± 1 | loss of water |
| C=O.CC(=C=CO)NS | 62 ± 1 | 22 ± 1 | loss of formaldehyde |

* * *

CC(F)SCC#CN=O

| product | barrier (kcal/mol) | reaction energy (kcal/mol) | kind |
|---|---|---|---|
| CC(F)SCC(=O)C#N | 72 ± 1 | -85 ± 1 | [1,3] shift of a group |

* * *

CBCOCCCC

| product | barrier (kcal/mol) | reaction energy (kcal/mol) | kind |
|---|---|---|---|
| CBC(CC)COC | 54 ± 1 | 3 ± 1 |  |
| C=CCC.CBCO | 74 ± 1 | 17 ± 1 |  |
| CBC(CCC)OC | 76 ± 1 | 3 ± 1 |  |

* * *

O=CCC(=S)C(Br)SO

| product | barrier (kcal/mol) | reaction energy (kcal/mol) | kind |
|---|---|---|---|
| O.O=CCC(=S)C(=S)Br | 52 ± 1 | 2 ± 1 | loss of water |
| O=C/C=C(/S)C(Br)SO | 53 ± 1 | -1 ± 1 | [1,3] hydrogen shift |
| O=CC[C@@H]([S-])[C@H](Br)[S+]=O | 53 ± 2 | 28 ± 2 | [1,4] hydrogen shift |
| OSC(Br)C1=CCOS1 | 71 ± 2 | 11 ± 1 |  |
| OS/C(Br)=C1\CCOS1 | 75 ± 2 | 6 ± 1 |  |